Loss of hydrogen cyanide, calculated (gas phase, electronic energies; products apart; closed-shell steps only; ±0.6 kcal/mol)

barrier, reaction energy in kcal/mol
B/C=C(\C=C)OC=N>>BCC(=O)C=C.C#N  35  4
COC(C#N)/C=C\O>>C#N.CO/C=C/C=O  37  11
C=NSN>>C#N.NS  49  4
C=NC(=C=CC)OC>>C#N.CCC#COC  51  14
C=NOC(C)(Cl)C(C)(Cl)Cl>>C#N.CC(O)(Cl)C(C)(Cl)Cl  53  -29
C=NOC(C)(N)C(N)=S>>C#N.CC(N)(O)C(N)=S  57  -27
C=NNCC(C)O>>C#N.CC(O)CN  58  -13
C=NOCOC(C)C(=S)OC>>C#N.COC(=S)C(C)OCO  58  -25
C=N[Si](C)(O)NC>>C#N.CN[SiH](C)O  68  26